Computed reactant, transition state and product (gas phase, no zero-point energy; machine-learned potential, ±3 kJ/mol)

CCCC(=O)CN=[N+]=[N-] → CCCC(=O)C=N.N#N (loss of nitrogen)

18
reactant, positions in Å
C -1.4 -1.0 1.6
C -0.6 0.2 1.0
O -1.0 1.3 1.2
C 0.5 -0.2 0.1
N -2.2 -1.6 0.5
N -3.2 -0.9 0.2
N -4.1 -0.4 -0.2
C 1.1 1.0 -0.7
C 2.3 0.6 -1.6
H -0.7 -1.8 1.9
H -2.0 -0.6 2.4
H 0.2 -1.0 -0.6
H 1.3 -0.6 0.7
H 1.4 1.8 0.0
H 0.3 1.4 -1.3
H 2.7 1.4 -2.1
H 2.0 -0.2 -2.3
H 3.1 0.2 -1.0

18
transition state, 163 kJ/mol above the reactant
C -1.4 -1.0 1.6
C -0.6 0.1 1.0
O -0.9 1.3 1.3
C 0.5 -0.2 0.1
N -2.1 -1.8 0.7
N -3.4 -0.5 -0.1
N -4.3 -0.2 -0.6
C 1.1 1.0 -0.7
C 2.3 0.6 -1.6
H -0.7 -1.8 1.9
H -1.9 -0.7 2.5
H 0.2 -1.0 -0.6
H 1.3 -0.7 0.7
H 1.4 1.8 0.0
H 0.3 1.4 -1.3
H 2.7 1.4 -2.1
H 2.0 -0.2 -2.3
H 3.1 0.2 -0.9

18
product, -215 kJ/mol relative to the reactant
C -1.1 -1.1 1.9
C -0.3 -0.1 1.2
O -0.6 1.1 1.4
C 0.8 -0.5 0.3
N -0.9 -2.4 1.8
N -6.5 2.0 -1.9
N -7.4 2.2 -2.5
C 1.5 0.7 -0.4
C 2.6 0.3 -1.3
H -0.1 -2.6 1.2
H -1.9 -0.8 2.6
H 0.4 -1.2 -0.4
H 1.5 -1.0 0.9
H 1.8 1.4 0.4
H 0.7 1.2 -1.0
H 3.1 1.1 -1.8
H 2.3 -0.4 -2.1
H 3.4 -0.2 -0.7

Bond lengths, start to saddle to product (Å; atoms in order): C1-H10 1.09, 1.11, 1.89; N5-N6 1.24, 1.95, 8.01; N5-H10 2.05, 1.82, 1.02


O=C(CF)COC(F)(F)F → O/C(=C/OC(F)(F)F)CF ([1,3] hydrogen shift)

14
reactant, positions in Å
C -0.5 -0.7 0.3
C 0.1 -1.1 -1.0
O 0.0 -2.3 -1.4
C 0.6 -0.0 -1.9
O 0.4 0.2 0.9
C -0.0 1.0 1.9
F -1.0 1.8 1.4
F 1.0 1.7 2.4
F -0.6 0.3 2.9
F -0.1 1.1 -1.8
H -1.5 -0.2 0.1
H -0.7 -1.6 0.9
H 0.6 -0.4 -2.9
H 1.7 0.2 -1.6

14
transition state, 285 kJ/mol above the reactant
C -0.2 -0.7 0.5
C 0.1 -0.9 -0.9
O -0.1 -2.2 -1.2
C 0.8 -0.1 -1.9
O 0.4 0.2 1.2
C -0.3 1.2 1.9
F -1.1 1.9 1.0
F 0.5 2.0 2.5
F -1.1 0.6 2.8
F 0.4 1.3 -1.7
H -1.3 -0.7 0.6
H -0.3 -2.2 0.1
H 0.4 -0.4 -2.9
H 1.9 -0.2 -1.8

14
product, 41 kJ/mol relative to the reactant
C -0.2 -0.6 0.5
C -0.1 -0.8 -0.8
O -0.9 -1.7 -1.5
C 0.7 -0.0 -1.8
O 0.7 0.3 1.1
C 0.0 1.1 1.9
F -0.9 1.9 1.3
F 1.0 1.9 2.5
F -0.6 0.5 2.9
F -0.1 0.8 -2.6
H -0.8 -1.2 1.1
H -1.5 -2.2 -0.9
H 1.3 -0.7 -2.4
H 1.4 0.6 -1.2

Bond lengths, start to saddle to product (Å; atoms in order): C1-H12 1.09, 1.49, 2.43; O3-H12 2.51, 1.28, 0.96